Lowest calculated barriers found (gas phase, electronic energies; relative to separate molecules; products apart, ions in contact; closed-shell steps only; from a machine-learned potential)

C=C1C/C(=C/F)[C@@H]2C[C@@H]2C1
- C=C1CC(C)=C/C(=C\F)C1: Ea = 2.58 ± 0.09 eV   ΔE -0.61 ± 0.03 eV
- C=C1CC(=C)CC(=CF)C1: Ea = 2.62 ± 0.09 eV   ΔE -0.33 ± 0.03 eV
- C=C1CCC(=C)/C(=C\F)C1: Ea = 3.19 ± 0.09 eV   ΔE -0.32 ± 0.03 eV
- C=C(C)C/C(=C/F)C1C=C1: Ea = 3.22 ± 0.03 eV   ΔE +1.94 ± 0.03 eV
- C=C1CCC=C/C(=C\F)C1: Ea = 3.48 ± 0.03 eV   ΔE -0.28 ± 0.03 eV
- C=C1C[C@H]2[C@@H]3[C@H]2[C@]3(CF)C1: Ea = 4.18 ± 0.09 eV   ΔE +0.76 ± 0.03 eV
C=C(OC=O)C(N)O
- C=C(C=O)OC=O.N: Ea = 1.86 ± 0.02 eV   ΔE +0.42 ± 0.02 eV  (loss of ammonia)
- C=C1O[C@@H](O)N[C@H]1O: Ea = 1.93 ± 0.03 eV   ΔE -0.02 ± 0.02 eV
- C=C(C=N)OC=O.O: Ea = 2.37 ± 0.03 eV   ΔE +0.49 ± 0.02 eV  (loss of water)
- C#CC(N)O.O=CO: Ea = 2.62 ± 0.02 eV   ΔE +1.30 ± 0.02 eV  (loss of formic acid)
- C=COC=O.NC=O: Ea = 2.70 ± 0.02 eV   ΔE +0.12 ± 0.02 eV
COCC1=CN=CC1C
- COCC1=C(C)CN=C1: Ea = 1.10 ± 0.03 eV   ΔE -0.18 ± 0.03 eV  ([1,5] hydrogen shift)
- COCC1=CC(C)N=C1: Ea = 1.73 ± 0.03 eV   ΔE -0.12 ± 0.03 eV  ([1,5] shift of a group)
- COCC1(C)C=CN=C1: Ea = 2.02 ± 0.03 eV   ΔE +0.04 ± 0.03 eV  ([1,5] shift of a group)
- COC[C@@H]1C=N[C@H]2C[C@H]21: Ea = 3.35 ± 0.03 eV   ΔE +0.45 ± 0.03 eV
N#CF.c1ccoc1
- FC1=N[C@@H]2C=C[C@H]1O2: Ea = 0.94 ± 0.02 eV   ΔE -0.22 ± 0.02 eV  ([4+2] cycloaddition)
- N#C[C@@H]1C=CO[C@@H]1F: Ea = 1.83 ± 0.03 eV   ΔE -1.33 ± 0.02 eV
- N#C[C@@H]1C=C[C@H](F)O1: Ea = 1.84 ± 0.03 eV   ΔE -1.22 ± 0.02 eV
- FC1=N[C@@H]2C=CO[C@H]12: Ea = 2.01 ± 0.03 eV   ΔE -0.23 ± 0.02 eV  ([2+2] cycloaddition)
- N=C(F)c1ccco1: Ea = 2.19 ± 0.09 eV   ΔE -1.67 ± 0.02 eV  (addition)
- N=C(F)c1ccoc1: Ea = 2.50 ± 0.09 eV   ΔE -1.72 ± 0.02 eV  (addition)
C=[N+](C)CC
- C=C.C=[NH+]C: Ea = 2.99 ± 0.02 eV   ΔE +0.99 ± 0.02 eV  (loss of ethylene)
- C=[N+]=C.CC: Ea = 3.42 ± 0.02 eV   ΔE +1.80 ± 0.02 eV  (loss of ethane)
- C[N+]1(C)CC1: Ea = 3.45 ± 0.09 eV   ΔE +0.52 ± 0.02 eV
- C#[N+]C.CC: Ea = 3.64 ± 0.02 eV   ΔE +1.57 ± 0.02 eV  (loss of ethane)
- C[NH+]1CCC1: Ea = 4.17 ± 0.02 eV   ΔE +0.16 ± 0.02 eV
- C.C=[N+]=CC: Ea = 4.23 ± 0.02 eV   ΔE +1.20 ± 0.02 eV  (loss of methane)
- C.C#[N+]CC: Ea = 4.36 ± 0.02 eV   ΔE +1.24 ± 0.02 eV  (loss of methane)
C=[N+](C)Cc1ccc(F)cc1
- C=[N+]1CC2(C=CC(F)=CC2)C1: Ea = 3.04 ± 0.05 eV   ΔE +1.64 ± 0.03 eV
N#Cc1ccco1.Nc1ccccc1
- N=C1C=CC=CC1C(=N)c1ccco1: Ea = 1.68 ± 0.04 eV   ΔE +0.70 ± 0.04 eV  (addition)
- N#CC1=CC[C@@H]([C@@H]2C=CC=CC2=N)O1: Ea = 2.08 ± 0.04 eV   ΔE +0.84 ± 0.04 eV  (addition)
- N#CC1=C[C@@H]([C@H]2C=CC=CC2=N)CO1: Ea = 2.18 ± 0.04 eV   ΔE +0.91 ± 0.04 eV  (addition)
- N#CC1(Nc2ccccc2)CC=CO1: Ea = 2.85 ± 0.04 eV   ΔE +0.01 ± 0.04 eV  (addition)
CC1=NP2CPC(=N2)C1
- CC1=NP2CPC(=C1)N2: Ea = 1.91 ± 0.03 eV   ΔE -0.32 ± 0.03 eV  ([1,3] hydrogen shift)
- C=PC1=NP=NC(C)C1: Ea = 1.94 ± 0.03 eV   ΔE -0.17 ± 0.03 eV
- C=[PH]=C1CC(C)=NP=N1: Ea = 2.00 ± 0.10 eV   ΔE +0.90 ± 0.03 eV  (ring opening)
- C=C(C)/N=P/CPC#N: Ea = 2.35 ± 0.09 eV   ΔE -0.13 ± 0.03 eV